Isomers by computed energy, eV (gas phase, electronic energies; best shapes found; machine-learned potential)

| isomer | energy |
|---|---|
| NC/[N+]([O-])=C1\CCOC1 | 0.00 |
| NCC1(N=O)CCOC1 | 0.29 ± 0.03 |
| NC[C@H]1COC[C@H]1N=O | 0.41 ± 0.03 |
| C=CC(CN)(CO)N=O | 0.62 ± 0.03 |

| isomer | energy |
|---|---|
| C=N/C=C1\C=NCC1 | 0.00 |
| C=NCC1=CCN=C1 | 0.09 ± 0.02 |
| C=NCC1=CN=CC1 | 0.14 ± 0.02 |
| C=NCC1C=CN=C1 | 0.22 ± 0.02 |
| C=[NH+]Cc1cc[n-]c1 | 1.51 ± 0.03 |

| isomer | energy |
|---|---|
| C/C(CCCN=C=S)=N/O | 0.00 |
| CC1(N=O)CCCNC1=S | 0.35 ± 0.03 |
| CC1(N=O)CCCN=C1S | 0.79 ± 0.03 |
| CC12CCCN=C1SN2O | 1.13 ± 0.03 |
| C=CCN/C(S)=C(/C)N=O | 1.50 ± 0.03 |
| C=NC(=S)C(C)(CC)N=O | 1.59 ± 0.03 |

| isomer | energy |
|---|---|
| C[C@]1(C(N)=S)NCC[C@H]1F | 0.00 |
| C[C@]1(C(=N)S)NCC[C@H]1F | 0.61 ± 0.03 |
| C/C(NC/C=C/F)=C(\N)S | 1.65 ± 0.03 |

| isomer | energy |
|---|---|
| CC1CC=C[CH+]C1 | 0.00 |
| C=C[CH+]/C=C\CC | 0.59 ± 0.01 |
| [CH2+]/C=C\[C@H]1C[C@@H]1C | 0.88 ± 0.01 |

| isomer | energy |
|---|---|
| CC(O)(CO)C(N)=O | 0.00 |
| CO/C(N)=C(\O)CO | 1.85 ± 0.02 |
| CO[C@H](N)[C@@]1(O)CO1 | 2.20 ± 0.02 |

| isomer | energy |
|---|---|
| N/C=C\C=S | 0.00 |
| N=C/C=C\S | 0.51 ± 0.02 |
| NC=C=CS | 1.28 ± 0.02 |
| [NH3+]C=C=C[S-] | 2.66 ± 0.02 |
| SC1[C-]=C[NH2+]1 | 3.84 ± 0.02 |

| isomer | energy |
|---|---|
| CC1CCCN=N1 | 0.00 |
| C=N/N=C(/C)CC | 0.12 ± 0.02 |
| C=CCCCN=N | 0.67 ± 0.02 |

| isomer | energy |
|---|---|
| N=CC(=S)C(=O)S | 0.00 |
| N=CC(=S)C(O)=S | 0.08 ± 0.02 |
| O=C(S)C1(S)C=N1 | 0.92 ± 0.02 |
| OC(=S)C1(S)C=N1 | 1.08 ± 0.02 |
| C#[N+]/C(S)=C(\O)[S-] | 1.33 ± 0.02 |
| C#[N+]/C(S)=C(/O)[S-] | 1.37 ± 0.02 |
| O[C@]1(S)S[C@@]12C=N2 | 2.08 ± 0.02 |

| isomer | energy |
|---|---|
| C=C/C=N/N=C | 0.00 |
| C=C/C=N\N=C | 0.09 ± 0.02 |
| C=CC1CN=N1 | 0.66 ± 0.02 |
| C[C@H]1[C@H]2C=NN12 | 1.30 ± 0.02 |